Computed reactions, easiest found (electronic energies, gas phase; products apart; from a machine-learned potential, ±0.6 kcal/mol)

Start: CC/C=C/C=C\CF
* CCC/C=C\C=C/F, barrier 41.2 kcal/mol   ΔE -0.6 kcal/mol  ([1,5] hydrogen shift)
* C=C/C=C\C(F)CC, barrier 53.5 kcal/mol   ΔE -2.1 kcal/mol  ([1,5] shift of a group)
* C=C=C/C=C/CC.F, barrier 76.5 kcal/mol   ΔE 21.9 kcal/mol  (loss of hydrogen fluoride)